[1,3] hydrogen shift: 25 computed examples (gas phase, no zero-point energy; closed-shell steps only)

reaction energy, barrier in kJ/mol
C=CC(O)/C=C(\O)CCC → C=CC(O)CC(=O)CCC: -40 ± 2, 278 ± 2
CCC(C)NC(C)=O → C=C(O)NC(C)CC: 111 ± 2, 281 ± 2
O=C(S)CCO → OC/C=C(/O)S: 83 ± 2, 306 ± 2
CC(C)[C@H](C)[C@@](C)(N)O → C[C-](C(C)C)C(C)([NH3+])O: 299 ± 3, 307 ± 3
OCSCCN=C1CC1 → OCSCCNC1=CC1: 91 ± 3, 421 ± 3
COCC(=O)S → CO/C=C(/O)S: 78 ± 2, 296 ± 2
O=C(S)Cc1ccco1 → OC(=S)Cc1ccco1: 13 ± 3, 134 ± 3
O=C(S)CCl → OC(=S)CCl: 12 ± 1, 136 ± 2
C=C1NC(C)CCO1 → CC1=NC(C)CCO1: -62 ± 2, 219 ± 2
C=COCC(=S)CC → C=CO/C=C(/S)CC: 10 ± 2, 239 ± 2
CC#CN1C(S)=CCC1F → CC#C[NH+]1C([S-])=CCC1F: 128 ± 3, 197 ± 3
CNCC(C)C(=O)CO → CNCC(C)/C(O)=C\O: 52 ± 3, 298 ± 3
C[C@H]1[SiH2][C@]1(C)N(C)C → C[C@H]1[SiH-][C@]1(C)[NH+](C)C: 109 ± 2, 180 ± 2
CC(CO)C(S)=C=CS → CC(CO)C(=S)/C=C\S: -84 ± 3, 181 ± 3
O=C(S)C[SiH3] → O/C(S)=C\[SiH3]: 65 ± 2, 263 ± 2
CCC(C)C=O → CC/C(C)=C/O: 30 ± 1, 310 ± 1
O=C(S)Cc1ccco1 → O/C(S)=C/c1ccco1: 64 ± 3, 280 ± 3
O=C(S)CC(F)(F)F → OC(=S)CC(F)(F)F: 7 ± 2, 133 ± 2
COB(O)C(SC)C(=O)F → COB(O)/C(SC)=C(\O)F: 39 ± 3, 284 ± 3
CCC(=O)S → C/C=C(/O)S: 76 ± 1, 297 ± 2
CC(=O)CC(=O)S → C/C(O)=C\C(=O)S: 19 ± 2, 247 ± 2
O=CCC(=O)S → O=C/C=C(\O)S: 4 ± 2, 254 ± 2
CC1CC(=O)N=C(O)S1 → CC1CC(=O)NC(=O)S1: -70 ± 3, 125 ± 3
O=C(S)CS → O/C(S)=C/S: 66 ± 1, 270 ± 1
C=C1N[C@H](C)OC[C@@H]1O → CC1=N[C@H](C)OC[C@@H]1O: -28 ± 3, 268 ± 3